Isomers, calculated energies in kcal/mol (gas phase, no zero-point energy; best shapes found)

C=CC(=C)[SiH2]OC  0.0
C=C[SiH2]/C=C\OC  31.6 ± 0.5
C=C1[SiH2]C1COC  58.1 ± 0.5

CN1C[C@](N)(F)C[C@H]1Cl  0.0
CN1CC[C@@](N)(F)[C@@H]1Cl  2.6 ± 0.6
CN1CC[C@](N)(Cl)[C@H]1F  4.9 ± 0.6
CN1C[C@@H](F)[C@@H](N)[C@@H]1Cl  11.8 ± 0.6
CN(CCl)CCC(=N)F  12.9 ± 0.6
CCN(C)C(Cl)C(=N)F  16.7 ± 0.6

CC1=CO[C@@H]2CC[C@H]1C2  0.0
C/C(C=O)=C/CC1CC1  24.8 ± 0.4
CC(=C/O)/C=C/C1CC1  31.0 ± 0.4
C/C(=C/O)C1CC12CC2  47.8 ± 0.4

N=C1NNCSC1=C=C=S  0.0
S=CC1=C2SCNN=C2N1  1.9 ± 0.8
C=NNC1NC(=C=S)C1=S  19.7 ± 0.8
S=CC1=C2SCNNC2=N1  22.7 ± 2.1
S=C=C1NC2=C1SCNN2  25.3 ± 0.8
C=NNC1=C(S)C(=C=S)N1  26.5 ± 0.8